Easiest reactions found, calculated (electronic energies, gas phase; from a machine-learned potential, ±3 kJ/mol)

C=C(N)[C@H](C)[C@@H](C)N=O
→ C[C@H]1NOCC(=N)[C@@H]1C: ΔE -60 kJ/mol   activation energy 149 kJ/mol
→ CC1=NOC[C@@H](N)[C@@H]1C: ΔE -83 kJ/mol   activation energy 277 kJ/mol